Computed reactions, easiest found (gas phase, electronic energies; relative to separate molecules; products apart, ions in contact; closed-shell steps only; from a machine-learned potential, ±0.03 eV)

# CC1CNN(C)C1=O
→ C=NC(=O)C(C)CN: Ea = 3.31 eV, energy change 0.01 eV
→ C[C@@H]1CN2N(C)[C@]12O: Ea = 4.11 eV, energy change 2.11 eV

* * *

# C=NC#N.CCC(O)=C=N
→ C=NC(=N)C(=N)C(=O)CC: Ea = 0.74 eV, energy change -1.81 eV

* * *

# CB[C@@H](F)[C@H]1OC[C@@]1(C)OC
→ CB/C(F)=C/C(C)(CO)OC: Ea = 2.31 eV, energy change -0.62 eV
→ C=C(C)OC.CBC(F)C=O: Ea = 2.87 eV, energy change 0.05 eV
→ CO[C@]1(C)CO[C@@H]1CB(C)F: Ea = 2.97 eV, energy change -2.56 eV
→ C=O.CBC(F)/C=C(/C)OC: Ea = 3.11 eV, energy change 0.40 eV

* * *

# C/C(=C/CO)N(C)C
→ C=CC(C)=[N+](C)C.[OH-]: Ea = 2.20 eV, energy change 1.87 eV
→ CC(CC[O-])=[N+](C)C: Ea = 2.40 eV, energy change 1.78 eV
→ C=C(C)N(C)C.C=O: Ea = 2.58 eV, energy change 0.63 eV
→ C=C([CH-]CO)[NH+](C)C: Ea = 2.98 eV, energy change 2.06 eV
→ C=C(CCO)N(C)C: Ea = 3.07 eV, energy change -0.20 eV
→ C[C@@H]([C@H]1CO1)N(C)C: Ea = 3.27 eV, energy change 0.55 eV
→ C=C=C(C)N(C)C.O: Ea = 3.49 eV, energy change 0.89 eV

* * *

# N=C/N=C/Cl.OC#CCCl
→ N/C=N\C(Cl)C(=C=O)CCl: Ea = -0.23 eV, energy change -2.60 eV
→ NC(/N=C/Cl)C(=C=O)CCl: Ea = 0.06 eV, energy change -2.24 eV

* * *

# CC[C@@]1(N)CC[C@]12CN2
→ CCC1=CCC12CN2.N: Ea = 3.22 eV, energy change 0.93 eV
→ CCC1(N)CC=C1CN: Ea = 3.33 eV, energy change -0.26 eV
→ CCC(=N)C1(CC)CN1: Ea = 3.72 eV, energy change -0.51 eV
→ CCC(N)(CC)C1=NC1: Ea = 3.88 eV, energy change 0.06 eV